[1,3] hydrogen shift: 17 computed examples (gas phase, electronic energies; closed-shell steps only; machine-learned potential)

barrier in kJ/mol
CNC/N=C/O → CNCNC=O: 147 ± 2
CON(OC)N(CS)SC → CON(OC)[NH+](C[S-])SC: 156 ± 3
O=C1CC2=NCP1CC2 → O=C1CC2=CCP1CN2: 202 ± 3
C=C(O)/C=C1\CO1 → CC(=O)/C=C1\CO1: 228 ± 1
CCCCC(=S)CCl → CCCC/C(S)=C\Cl: 228 ± 2
CN1C(=S)CC=C1O → CN1C(=O)CCC1=S: 233 ± 2
CNC/C(N)=C1\CC1=O → CNCC(=N)C1CC1=O: 238 ± 3
C=NC(=C)NC=C=N → C=N/C(C)=N\C=C=N: 243 ± 2
C=C1C[C@@H](Cl)[C@@H](C)NN1 → CC1=NN[C@H](C)[C@H](Cl)C1: 249 ± 3
C=C(CC#CBr)C(C)=S → C=C(S)C(=C)CC#CBr: 252 ± 3
C=C(N)/C=C/CCl → CC(=N)/C=C/CCl: 269 ± 2
CCC1NOCN(CC)C1=N → CCC1=C(N)N(CC)CON1: 281 ± 3
C[C@@H]1C[SiH2][C@@H](C(=O)F)C1 → CC1C[SiH2]/C(=C(\O)F)C1: 302 ± 3
C=NCN(N)/C=C(/C)OCO → C=N[CH-]N([NH3+])/C=C(/C)OCO: 305 ± 3
CNOC(N)CC(C)=O → CNOC(N)/C=C(/C)O: 309 ± 3
C[C@@](N)(CN)[C@](C)(F)C(O)O → C[C@@]([NH3+])([CH-]N)[C@](C)(F)C(O)O: 339 ± 3
CC1=CC(=O)C1Cl → CC1=CC(O)=C1Cl: 384 ± 2